Lowest calculated barriers found (gas phase, electronic energies; reactants and products apart; machine-learned potential)

From C#[N+][O-].O=[N+]([O-])/C=C\OC(F)(F)F

| product | barrier (kJ/mol) | reaction energy (kJ/mol) | kind |
|---|---|---|---|
| O=[N+]=CON([O-])/C=C\OC(F)(F)F | 107 ± 9 | +84 ± 9 | addition |
| O=[N+]([O-])/C=C\OC(F)(F)F.[C-]#[N+]O | 215 ± 4 | +61 ± 4 | hydrogen shift, carried by another molecule |
| C#N.O=[N+]([O-])/C=C\[O+]([O-])C(F)(F)F | 319 ± 4 | +297 ± 4 | substitution at oxygen |